Calculated reaction path (electronic energies, gas phase; from a machine-learned potential, ±3 kJ/mol)

C=C/C(Cl)=C(\C)OC(=O)O → C=CC(Cl)C(C)=O.O=C=O (loss of carbon dioxide)

17
reactant, positions in Å
C -2.951 0.825 0.017
C -1.868 0.073 0.237
C -0.622 0.160 -0.514
Cl -0.567 1.293 -1.818
C 0.481 -0.572 -0.253
C 0.648 -1.609 0.805
O 1.595 -0.453 -1.061
C 2.523 0.529 -0.835
O 3.540 0.550 -1.444
O 2.208 1.420 0.111
H -2.975 1.572 -0.762
H -3.833 0.696 0.624
H -1.891 -0.661 1.029
H -0.245 -1.751 1.403
H 0.913 -2.555 0.334
H 1.471 -1.329 1.464
H 1.287 1.315 0.383

17
transition state, 136 kJ/mol above the reactant
C -2.618 1.108 0.386
C -1.504 0.397 0.563
C -0.362 0.342 -0.360
Cl -0.515 1.256 -1.849
C 0.513 -0.769 -0.394
C 0.369 -1.922 0.550
O 1.583 -0.718 -1.093
C 2.517 0.732 -0.931
O 3.464 0.642 -1.609
O 1.954 1.437 -0.088
H -2.776 1.704 -0.500
H -3.391 1.102 1.140
H -1.380 -0.173 1.476
H -0.669 -2.214 0.682
H 0.951 -2.751 0.155
H 0.786 -1.654 1.522
H 0.792 0.984 0.074

17
product, -85 kJ/mol relative to the reactant
C -2.807 0.581 -0.179
C -1.689 0.290 0.481
C -0.286 0.551 0.008
Cl -0.215 1.526 -1.464
C 0.475 -0.770 -0.177
C 0.536 -1.650 1.045
O 0.992 -1.081 -1.220
C 3.038 1.114 -1.376
O 3.182 1.132 -2.523
O 2.917 1.107 -0.219
H -2.785 1.069 -1.141
H -3.767 0.337 0.248
H -1.750 -0.190 1.451
H -0.384 -2.233 1.110
H 1.376 -2.330 0.949
H 0.627 -1.063 1.958
H 0.255 1.112 0.773

Bond lengths, start to saddle to product (Å; atoms in order): O7-C8 1.37, 1.73, 3.00; O10-H17 0.97, 1.26, 2.84; C3-H17 2.40, 1.39, 1.09